Lowest calculated barriers found (gas phase, no zero-point energy; products apart; from a machine-learned potential)

{
 "reactant": "C[C@@]12N=C1CC[C@@H]2Br",
 "reactions_kcal_mol": [
  {
   "product": "C=C1C(=N)CCC1Br",
   "barrier": 36.1,
   "reaction_energy": -42.1,
   "error": 2.1
  },
  {
   "product": "C=C1N=C1C.C=CBr",
   "barrier": 56.4,
   "reaction_energy": 30.4,
   "error": 0.6,
   "type": "retro-[4+2] cycloaddition"
  }
 ]
}

{
 "reactant": "C=C=C(CN=C)N=O",
 "reactions_kcal_mol": [
  {
   "product": "C=NCC1=NOC1=C",
   "barrier": 27.0,
   "reaction_energy": -16.0,
   "error": 0.6,
   "type": "ring closure (ring of 4)"
  },
  {
   "product": "C=NCCC#CN=O",
   "barrier": 35.0,
   "reaction_energy": 10.2,
   "error": 0.6,
   "type": "[3,3] sigmatropic shift"
  },
  {
   "product": "C=C1/C(=N/[O-])C[N+]1=C",
   "barrier": 35.8,
   "reaction_energy": 18.2,
   "error": 2.1,
   "type": "ring closure (ring of 4)"
  },
  {
   "product": "C#[N+]C/C(C=C)=N\\[O-]",
   "barrier": 37.5,
   "reaction_energy": 22.9,
   "error": 2.1,
   "type": "[1,5] hydrogen shift"
  }
 ]
}

{
 "reactant": "C1=N[C@@H]2CC[C@H]1CN2",
 "reactions_kcal_mol": [
  {
   "product": "C1=CN=CCC1.C=N",
   "barrier": 48.4,
   "reaction_energy": 33.5,
   "error": 0.6,
   "type": "retro-[4+2] cycloaddition"
  },
  {
   "product": "C1=CN=CNC1.C=C",
   "barrier": 55.7,
   "reaction_energy": 31.7,
   "error": 0.6,
   "type": "retro-[4+2] cycloaddition"
  },
  {
   "product": "C=NC1CCC=CN1",
   "barrier": 63.8,
   "reaction_energy": 13.2,
   "error": 0.6
  },
  {
   "product": "N=CC1CCC=NC1",
   "barrier": 64.1,
   "reaction_energy": 6.9,
   "error": 0.6
  },
  {
   "product": "NCC1C=NC=CC1",
   "barrier": 72.6,
   "reaction_energy": 10.9,
   "error": 0.6
  },
  {
   "product": "C=CC1CN=CNC1",
   "barrier": 80.2,
   "reaction_energy": 8.6,
   "error": 0.6
  },
  {
   "product": "CCC1C=NC=NC1",
   "barrier": 102.1,
   "reaction_energy": 7.6,
   "error": 0.6
  },
  {
   "product": "C=NC1CCCC=N1",
   "barrier": 112.3,
   "reaction_energy": 11.8,
   "error": 0.6
  }
 ]
}